Loss of methylamine, calculated reaction energy and barrier (electronic energies, gas phase; products apart; closed-shell steps only; ±0.6 kcal/mol)

(reaction energy, barrier; kcal/mol)
CC[C@H](Cl)[C@](C)(O)NC | CCC(Cl)C(C)=O.CN | +13 | 37
CNC(C)(F)CBr | C=C(F)CBr.CN | +30 | 79
C=C/C(=C/C)C(O)NC | C=C/C(C=O)=C/C.CN | +11 | 38
CNC(C)C(C)=C=O | C=CC(C)=C=O.CN | +17 | 70
CNC(N)(/N=C(/C)O)C(C)=N | CC(=N)/C(N)=N/C(C)=O.CN | -1 | 37
C=C=C(C)CC(CC)NC | C=C=C(C)C/C=C/C.CN | +18 | 76
CCCC#CCCNC | C=CC#CCCC.CN | +17 | 63
CNC(N)(/N=C(/C)O)C(C)=N | CC(=N)C(=N)/N=C(/C)O.CN | +9 | 50
CNC(N)(N)C(C)CNCN | CN.CNC(N)(N)C(C)C=N | +14 | 74